Computed reactions and their energies (gas phase, electronic energies; products apart; ±0.6 kcal/mol)

Start: C=N/C(=C/CS)C(C)C

| product | reaction energy (kcal/mol) |
|---|---|
| C/N=C(/C(C)C)C1CS1 | -2.2 |
| C=NC1(C(C)C)CCS1 | -5.1 |
| C=N[C@@H](C(C)C)[C@@H]1CS1 | 0.8 |
| C=CC.CN=C=CCS | 32.1 |